Computed reactions and their energies (electronic energies, gas phase; products apart; closed-shell steps only; ±0.4 kcal/mol)

reactant: O[CH:1]=C1C[NH:3][CH2:2]1
product: O[CH:1]1C(=[CH2:2])C[NH:3]1
bonds: broken C2–N3; formed C1–N3
reaction energy: -7.2 kcal/mol

reactant: C(=C1C[NH:2]C1)[OH:1]
product: C(=C1C[NH2+:2]C1)[O-:1]
bonds: broken O1–H3; formed N2–H3
reaction energy: +31.1 kcal/mol

reactant: C(=C1CN[CH2:2]1)[OH:1]
product: C(C1=[CH:2]NC1)=[O:1].[H:3][H:4]
bonds: broken O1–H3, C2–H4; formed H3–H4
reaction energy: +21.7 kcal/mol

reactant: C([OH:1])=[C:2]1CNC1
product: C(=[O:1])[CH:2]1CNC1
bonds: broken O1–H3; formed C2–H3
reaction energy: -10.6 kcal/mol

reactant: O[CH:1]=[C:2]1C[NH:3]C1
product: O[CH2:1][C:2]12C[N:3]1C2
bonds: broken N3–H4; formed C1–H4, C2–N3
reaction energy: +13.9 kcal/mol

reactant: CC[CH:1]([NH2:2])[S:3][N:4](CN)N(C)C
product: CC[CH:1]=[NH:2].CN(C)[NH+:4](CN)[S-:3]
bonds: broken C1–S3, N2–H5; formed N4–H5
reaction energy: +26.3 kcal/mol

reactant: CCC(N)S[N:1](N(C)C)[CH2:2][NH2:3]
product: CCC(N)S[NH:1]N(C)C.[CH2:2]=[NH:3]
bonds: broken N1–C2, N3–H4; formed N1–H4
reaction energy: +19.9 kcal/mol

reactant: CCN(C)[CH:1]1C[N:2]1[CH2:3]C
product: CCN(C)[CH2:1]C/[N:2]=[CH:3]/C
bonds: broken C1–N2, C3–H4; formed C1–H4
reaction energy: -14.1 kcal/mol

reactant: C[C@@H:1]1[CH2:2][C@H](CN)[C@H:3]1O
product: C/[CH:1]=[C:3](\O)C(CN)[CH3:2]
bonds: broken C1–C2, C3–H4; formed C2–H4
reaction energy: -9.3 kcal/mol